Loss of chloride, calculated (electronic energies, gas phase; relative to separate molecules; closed-shell steps only; ±0.7 kcal/mol)

(barrier; kcal/mol)
NCO[C@@H](Cl)[C@@H](CF)NN | NCO/C=C(\CF)N[NH3+].[Cl-] | 62.6
ON(Cl)C1CN1O | C=[N+](O)/C=N\O.[Cl-] | 47.0
C/C(N)=C/OP.OC1OC1(Cl)Cl | CC(=[NH2+])COP.O=CC(=O)Cl.[Cl-] | 12.8
NCO[C@@H](Cl)[C@@H](CF)NN | NCO/C=C(/CF)N[NH3+].[Cl-] | 57.7